Isomers, calculated energies in kJ/mol (gas phase, no zero-point energy; best shapes found; ±3 kJ/mol)

C/C(C(=S)Cl)=C1\CC1Br < CC1=C=CCSC1(Cl)Br < CC(Br)(C(=S)Cl)C1=CC1 < C[C@@]1(C2=CC2)S[C@]1(Cl)Br < C=C(C1=CC1)C(S)(Cl)Br < CC(=C1C=C1)C(S)(Cl)Br
0, 53, 84, 107, 116, 129